Calculated start, saddle point and product (gas phase, no zero-point energy; ±3 kJ/mol)

Cc1ccc(C[S-])cc1 → Cc1ccc([CH-]S)cc1 ([1,2] hydrogen shift)

18
reactant, positions in Å
C -0.866 0.013 2.806
S -0.658 1.573 3.717
C -0.434 0.010 1.356
C -0.958 -0.926 0.459
C -0.559 -0.961 -0.874
C 0.390 -0.060 -1.358
C 0.835 -0.108 -2.795
C 0.912 0.874 -0.466
C 0.503 0.916 0.865
H -0.296 -0.778 3.308
H -1.913 -0.307 2.834
H -1.703 -1.631 0.812
H -0.997 -1.688 -1.548
H 1.399 0.785 -3.058
H -0.017 -0.182 -3.473
H 1.477 -0.972 -2.983
H 1.641 1.593 -0.823
H 0.870 1.664 1.557

18
transition state, 209 kJ/mol above the reactant
C -0.886 0.089 2.650
S -0.431 1.489 3.797
C -0.457 0.055 1.312
C -0.946 -0.948 0.417
C -0.523 -1.037 -0.892
C 0.420 -0.147 -1.434
C 0.890 -0.270 -2.855
C 0.892 0.850 -0.579
C 0.475 0.966 0.742
H 0.122 0.174 3.801
H -1.761 -0.466 2.959
H -1.674 -1.661 0.790
H -0.933 -1.821 -1.523
H 1.513 0.583 -3.129
H 0.054 -0.304 -3.560
H 1.484 -1.174 -3.022
H 1.609 1.570 -0.962
H 0.859 1.763 1.365

18
product, 94 kJ/mol relative to the reactant
C -1.032 0.138 2.598
S -0.387 1.208 3.799
C -0.544 0.067 1.282
C -1.092 -0.869 0.349
C -0.650 -0.961 -0.956
C 0.371 -0.141 -1.461
C 0.865 -0.276 -2.874
C 0.925 0.773 -0.562
C 0.504 0.879 0.757
H 0.783 0.620 4.190
H -1.727 -0.618 2.940
H -1.889 -1.523 0.685
H -1.112 -1.693 -1.614
H 1.494 0.574 -3.143
H 0.041 -0.315 -3.592
H 1.462 -1.182 -3.026
H 1.723 1.426 -0.904
H 0.968 1.607 1.410

Bond lengths, start to saddle to product (Å; atoms in order): C1–H10 1.10, 1.53, 2.46; S2–H10 2.41, 1.43, 1.37


C[C@H]1OC[C@](O)(Cl)[C@@]1(C)O → C[C@H]1OCC(=O)[C@@]1(C)O.Cl (loss of hydrogen chloride)

21
reactant, positions in Å
C -0.120 0.811 -2.232
C -0.205 0.890 -0.729
O -1.582 0.977 -0.330
C -1.828 0.152 0.793
C -0.462 -0.252 1.321
O -0.531 -1.461 2.007
Cl 0.179 1.025 2.415
C 0.366 -0.312 0.019
C 1.871 -0.307 0.174
O -0.059 -1.483 -0.660
H -0.603 -0.093 -2.592
H 0.922 0.811 -2.553
H -0.613 1.678 -2.666
H 0.312 1.786 -0.370
H -2.361 -0.754 0.497
H -2.407 0.697 1.534
H 0.259 -1.545 2.550
H 2.323 -0.444 -0.807
H 2.188 -1.139 0.805
H 2.234 0.619 0.611
H -0.087 -2.194 -0.010

21
transition state, 148 kJ/mol above the reactant
C 0.004 0.938 -2.197
C -0.280 0.830 -0.724
O -1.700 0.716 -0.536
C -1.939 0.122 0.715
C -0.671 -0.534 1.126
O -0.590 -1.300 2.140
Cl 0.808 0.885 2.807
C 0.292 -0.399 -0.031
C 1.782 -0.461 0.139
O -0.218 -1.547 -0.741
H -0.329 0.041 -2.713
H 1.071 1.077 -2.366
H -0.522 1.797 -2.603
H 0.093 1.703 -0.178
H -2.764 -0.588 0.657
H -2.154 0.859 1.498
H 0.239 -0.898 2.631
H 2.226 -0.632 -0.841
H 2.064 -1.280 0.802
H 2.163 0.457 0.575
H 0.224 -2.325 -0.386

21
product, 8 kJ/mol relative to the reactant
C -0.127 0.300 -2.455
C -0.491 0.653 -1.039
O -1.870 0.334 -0.820
C -2.088 0.305 0.572
C -0.760 -0.082 1.181
O -0.562 -0.364 2.342
Cl 1.649 -2.527 2.688
C 0.277 -0.093 0.052
C 1.599 0.539 0.424
O 0.419 -1.446 -0.351
H -0.276 -0.763 -2.623
H 0.916 0.546 -2.648
H -0.750 0.865 -3.145
H -0.348 1.728 -0.862
H -2.864 -0.418 0.811
H -2.380 1.286 0.964
H 0.791 -1.561 2.784
H 2.267 0.515 -0.436
H 2.066 -0.007 1.241
H 1.464 1.575 0.738
H 0.865 -1.926 0.357

Bond lengths, start to saddle to product (Å; atoms in order): C5–Cl7 1.80, 2.65, 3.75; O6–H17 0.96, 1.04, 1.86; Cl7–H17 2.58, 1.88, 1.30


CSC(=O)NN → CS/C(O)=[NH+]/[NH-] ([1,4] hydrogen shift)

12
reactant, positions in Å
C -0.567 -1.488 1.843
S 0.862 -0.601 1.206
C 0.068 0.133 -0.212
O -1.095 -0.045 -0.501
N 0.918 0.904 -0.945
N 0.433 1.705 -1.990
H -0.882 -2.250 1.137
H -0.244 -1.948 2.773
H -1.382 -0.798 2.028
H 1.784 1.210 -0.539
H 0.223 1.095 -2.770
H -0.454 2.097 -1.694

12
transition state, 168 kJ/mol above the reactant
C -0.555 -1.537 1.668
S 0.795 -0.373 1.375
C 0.159 0.401 -0.042
O -1.118 0.606 -0.234
N 0.925 0.924 -0.965
N 0.255 1.715 -1.873
H -0.669 -2.216 0.830
H -0.274 -2.092 2.559
H -1.476 -0.993 1.846
H 1.930 0.840 -0.916
H 0.719 1.598 -2.767
H -1.027 1.140 -1.144

12
product, 158 kJ/mol relative to the reactant
C -0.360 -1.638 1.536
S 0.707 -0.173 1.477
C 0.045 0.634 0.107
O -1.167 1.193 0.123
N 0.715 0.786 -1.013
N 0.158 1.474 -2.017
H -0.213 -2.256 0.656
H -0.068 -2.189 2.427
H -1.398 -1.332 1.622
H 1.640 0.377 -1.060
H 0.845 1.528 -2.759
H -1.239 1.612 -0.767

Bond lengths, start to saddle to product (Å; atoms in order): N6–H12 1.01, 1.58, 1.88; O4–H12 2.53, 1.06, 0.99